Easiest reactions found, calculated (electronic energies, gas phase; products in contact; ±0.9 kcal/mol)

From COC[N+]#CCc1ccc(F)cc1

| product | barrier (kcal/mol) | reaction energy (kcal/mol) | kind |
|---|---|---|---|
| C=O.C=[N+]=CCc1ccc(F)cc1 | 30.8 | 11.3 | loss of formaldehyde |
| C=O.C[N+]#CCc1ccc(F)cc1 | 61.0 | -1.4 | loss of formaldehyde |